Isomers by computed energy, kcal/mol (gas phase, electronic energies; best shapes found; ±0.6 kcal/mol)

isomer,energy
CC1=CCC(N(C)C)O1,0.0
CC(=O)C/C=C/N(C)C,1.9
C=C1CCC(N(C)C)O1,3.2
C/C(O)=C\C=C\N(C)C,8.7
CC([O-])/C=C\C=[N+](C)C,50.1

---

isomer,energy
C=C/C=C(\Cl)C(=O)C#N,0.0
C=C1COC(C#N)=C1Cl,0.6
N#CC(=O)C(Cl)=C1CC1,19.3
N#C/C(O)=C(\Cl)C1=CC1,41.2

---

isomer,energy
C=C(C)CN(C)C1C=CC=C1,0.0
C#CCC(/C=N\C)CC(=C)C,20.6
C#CC/C=C/N(C)CC(=C)C,25.3

---

isomer,energy
CC1OC(=O)CN1C,0.0
CN1CCOC(=O)C1,7.8
C=CN(C)CC(=O)O,9.4
C/C=[N+](C)\C=C(/[O-])O,21.9
C=C(O)OC/C=N\C,38.6

---

isomer,energy
C=C(C)CN(C)/C=C/B(O)O,0.0
CC/C=C/N(C)/C=C/B(O)O,0.5
C/C=C/CN(C)/C=C/B(O)O,1.6
C=CCCN(C)/C=C/B(O)O,3.9
CN(/C=C/B(O)O)CC1CC1,9.2

---

isomer,energy
C=CC/C=N/C1=C(Br)S[SiH]1C,0.0
C#CC/C=N/C([SiH2]C)C(=S)Br,41.8
C=C1CC1/N=C(\[SiH2]C)C(=S)Br,47.4
C=C1C/C1=N\C([SiH2]C)=C(\S)Br,57.6